Computed barriers and reaction energies (electronic energies, gas phase; products apart; closed-shell steps only)

reactant: C=C=C1N[CH2:1][S:2][C:3]1(N)C#[C:4]C
product: C=C=C(N[CH:1]=[S:2])[C:3](N)=C=[CH:4]C
bonds: broken C1-H5, S2-C3; formed C4-H5
reaction energy: -8 ± 1 kcal/mol
barrier: 45 ± 1 kcal/mol

reactant: CC#C[C:3]1([NH2:4])SCN[C:2]1=C=[CH2:1]
product: CC#C[C:3](SCN[C:2]#C[CH3:1])=[NH:4]
bonds: broken C2-C3, N4-H5; formed C1-H5
reaction energy: 8 ± 1 kcal/mol
barrier: 47 ± 1 kcal/mol

reactant: C=C=C1NC[S:1][C:2]1(N)C#C[CH3:3]
product: C=C=C(NC[SH:1])[C:2](N)=C=C=[CH2:3]
bonds: broken S1-C2, C3-H4; formed S1-H4
reaction energy: 15 ± 1 kcal/mol
barrier: 53 ± 1 kcal/mol

reactant: N#[C:1][C:2](=O)[BH:3]N
product: N#[C:1][BH:3]N.[O+]#[C-:2]
bonds: broken C1-C2, C2-B3; formed C1-B3
reaction energy: -15 ± 1 kcal/mol
barrier: 26 ± 1 kcal/mol

reactant: N#[C:1][C:2](=O)B[NH2:3]
product: N#[CH:1].[O+]#[C:2][BH-]=[NH:3]
bonds: broken C1-C2, N3-H4; formed C1-H4
reaction energy: 45 ± 1 kcal/mol
barrier: 45 ± 1 kcal/mol

reactant: N#CC(=[O:1])[BH:2]N
product: N#C/C([OH:1])=[B:2]\N
bonds: broken B2-H3; formed O1-H3
reaction energy: 28 ± 1 kcal/mol
barrier: 85 ± 2 kcal/mol

reactant: C1=COC([NH2:1])=[CH:2]C1
product: C1=COC(=[NH:1])[CH2:2]C1
bonds: broken N1-H3; formed C2-H3
reaction energy: -7 ± 1 kcal/mol
barrier: 62 ± 1 kcal/mol

reactant: C1=C[O:3][C:2]([NH2:1])=CC1
product: C(C/C=C\[OH:3])=[C:2]=[NH:1]
bonds: broken N1-H4, C2-O3; formed O3-H4
reaction energy: 23 ± 1 kcal/mol
barrier: 69 ± 1 kcal/mol

reactant: N[C:1]1=C[CH2:2][CH:3]=[CH:4]O1
product: N[C@@:1]12C=[CH:2][CH2:3][C@@H:4]1O2
bonds: broken C2-H5; formed C1-C4, C3-H5
reaction energy: 13 ± 1 kcal/mol
barrier: 75 ± 1 kcal/mol

reactant: N[C:1]1=[CH:2][CH2:3]C=[CH:4]O1
product: N[C@:1]12O[C@H:4]1C=[CH:3][CH2:2]2
bonds: broken C3-H5; formed C1-C4, C2-H5
reaction energy: 12 ± 1 kcal/mol
barrier: 78 ± 1 kcal/mol

reactant: C1[CH:2]=C([NH2:1])O[CH:4]=[CH:3]1
product: C1[C@H:2]2C(=[NH:1])O[CH2:4][C@@H:3]12
bonds: broken N1-H5; formed C2-C3, C4-H5
reaction energy: 1 ± 1 kcal/mol
barrier: 88 ± 1 kcal/mol

reactant: CC1[C:2](=[CH2:1])CN[PH:3]1
product: C[C@H]1[C@@:2]2([CH3:1])CN[P:3]12
bonds: broken P3-H4; formed C1-H4, C2-P3
reaction energy: 11 ± 1 kcal/mol
barrier: 54 ± 2 kcal/mol

reactant: CC1C(=[CH2:1])[CH2:2][NH:3][PH:4]1
product: CC(C([CH3:1])=[CH2:2])[P:4]=[NH:3]
bonds: broken C2-N3, P4-H5; formed C1-H5
reaction energy: 9 ± 1 kcal/mol
barrier: 61 ± 1 kcal/mol

reactant: C=C1C[NH:1][PH:2][CH:3]1C
product: C=C(C[NH2:1])[C:3](C)=[PH:2]
bonds: broken N1-P2, C3-H4; formed N1-H4
reaction energy: 21 ± 1 kcal/mol
barrier: 61 ± 1 kcal/mol

reactant: C[CH:4]1C(=[CH2:1])C[NH:2][PH:3]1
product: C/[CH:4]=C(/C[N:2]=[PH:3])[CH3:1]
bonds: broken N2-H5, P3-C4; formed C1-H5
reaction energy: 22 ± 1 kcal/mol
barrier: 72 ± 2 kcal/mol

reactant: C[CH:4]1C(=[CH2:1])C[NH:2][PH:3]1
product: C/[CH:4]=C(\C[N:2]=[PH:3])[CH3:1]
bonds: broken N2-H5, P3-C4; formed C1-H5
reaction energy: 22 ± 1 kcal/mol
barrier: 73 ± 2 kcal/mol

reactant: C[C@@]1([N:2]([O:1]C)[CH3:3])C[C@H]1ON
product: C[C@@]1([N:2]=[CH2:3])C[C@H]1ON.C[OH:1]
bonds: broken O1-N2, C3-H4; formed O1-H4
reaction energy: -14 ± 1 kcal/mol
barrier: 61 ± 1 kcal/mol

reactant: CON(C)[C@@:1]1([CH3:2])[C@H](ON)[CH2:3]1
product: CON(C)[C:1](C(ON)[CH3:3])=[CH2:2]
bonds: broken C1-C3, C2-H4; formed C3-H4
reaction energy: -7 ± 1 kcal/mol
barrier: 70 ± 1 kcal/mol

reactant: CON(C)[C@:1]1(C)[CH2:2][C@H:3]1ON
product: CON(C)/[C:1](C)=[C:3](/ON)[CH3:2]
bonds: broken C1-C2, C3-H4; formed C2-H4
reaction energy: -6 ± 1 kcal/mol
barrier: 76 ± 1 kcal/mol

reactant: C(=C1\PC[CH2:3]1)/[CH2:2][OH:1]
product: C(C1=[CH:3]CP1)=[CH2:2].[OH2:1]
bonds: broken O1-C2, C3-H4; formed O1-H4
reaction energy: 7 ± 1 kcal/mol
barrier: 64 ± 1 kcal/mol

reactant: OC/C=[C:1]1\[CH2:2][CH2:3][PH:4]1
product: OCC=[C:1]=[PH:4].[CH2:2]=[CH2:3]
bonds: broken C1-C2, C3-P4
reaction energy: 37 ± 1 kcal/mol
barrier: 69 ± 2 kcal/mol

reactant: C1C/C(=[CH:3]\[CH2:2][OH:1])P1
product: C1CC(=[C:3]=[CH2:2])P1.[OH2:1]
bonds: broken O1-C2, C3-H4; formed O1-H4
reaction energy: 21 ± 1 kcal/mol
barrier: 79 ± 1 kcal/mol